Easiest calculated reactions found for N#C/C=C\c1ccc(C#N)cc1, by partner (gas phase, electronic energies; relative to separate molecules; ±0.9 kcal/mol)

| partner | products | barrier (kcal/mol) | reaction energy (kcal/mol) |
|---|---|---|---|
| methylborane | CB/N=C/C=C\c1ccc(C#N)cc1 | 6.6 | -33.8 |
| hydrogen sulfide | N#Cc1ccc(/C=C\C(=N)S)cc1 | 48.7 | -3.5 |
| hydrogen cyanide | N#CC1=C[C@H]2C=N[C@H](C#N)C=C2C=C1 | 42.6 | +9.9 |
| ammonia | N#Cc1ccc(CC(N)C#N)cc1 | 54.5 | -13.0 |
| cyclopentadiene | N#C/C=C\C1=CC=C(C#N)[C@H]2[C@@H]1[C@@H]1C=C[C@H]2C1 | 25.4 | -1.5 |
| silane | N#Cc1ccc(CC=C=N[SiH3])cc1 | 51.2 | -16.8 |